Calculated reactions, lowest barriers found (electronic energies, gas phase; reactants and products apart; from a machine-learned potential)

**CC(C=O)CS.N#CP1C=CC1**
* C[C@H](CS)[C@H](O)[C@H]1C=CP1C#N, barrier 32.2 ± 0.8 kcal/mol, energy change -13.9 ± 0.8 kcal/mol

**C=NOC(C)(O)C#CC**
* C=[NH+][O-].CC#CC(C)=O, barrier 22.7 ± 0.6 kcal/mol, energy change 20.6 ± 0.6 kcal/mol
* CC(O)=C=C(C)CN=O, barrier 39.3 ± 0.6 kcal/mol, energy change 10.7 ± 0.6 kcal/mol
* C=NO.CC#CC(C)=O, barrier 47.7 ± 0.6 kcal/mol, energy change 9.6 ± 0.6 kcal/mol
* CC#CC(C)=O.CN=O, barrier 51.7 ± 0.7 kcal/mol, energy change 22.5 ± 0.6 kcal/mol
* C=C(O)C#CC.CN=O, barrier 61.0 ± 0.7 kcal/mol, energy change 32.6 ± 0.6 kcal/mol
* C#CC.C=NOC(C)=O, barrier 71.0 ± 0.6 kcal/mol, energy change 4.9 ± 0.6 kcal/mol

**O=Nc1cnsc1.P[SiH]1CC1**
* O/N=C1/C=NSC1[Si]1(P)CC1, barrier 24.2 ± 0.8 kcal/mol, energy change -32.9 ± 0.8 kcal/mol
* C1=NSC/C1=N\OP[SiH]1CC1, barrier 32.8 ± 0.8 kcal/mol, energy change -23.8 ± 0.8 kcal/mol
* P[SiH]1CCN(c2cnsc2)O1, barrier 33.1 ± 0.9 kcal/mol, energy change -75.9 ± 0.8 kcal/mol

**C=CC(S)(CS)CCl**
* C/C=C(/S)CCl.C=S, barrier 42.1 ± 0.6 kcal/mol, energy change 23.8 ± 0.6 kcal/mol
* C[C@H]1SC[C@@]1(S)CCl, barrier 52.7 ± 2.1 kcal/mol, energy change -6.2 ± 0.6 kcal/mol
* C[C@H]1S[C@]1(CS)CCl, barrier 54.3 ± 0.6 kcal/mol, energy change -10.5 ± 0.6 kcal/mol
* C[C@H]1S[C@@]1(CS)CCl, barrier 60.0 ± 0.6 kcal/mol, energy change -11.1 ± 0.6 kcal/mol
* C=CC(=S)CCl.CS, barrier 69.0 ± 2.1 kcal/mol, energy change 18.6 ± 0.6 kcal/mol
* C=CC(S)CCl.C=S, barrier 79.1 ± 0.6 kcal/mol, energy change 26.9 ± 0.6 kcal/mol